Calculated barriers (gas phase, electronic energies; closed-shell steps only)

product, barrier (kJ/mol)

COC(=O)CNC(=O)C(N)CC#N
C=C=N.COC(=O)CNC(=O)C=N	258 ± 4
COC(=O)CN=C=O.N#CCCN	445 ± 4

BNC1(C)NCC(=O)O1
B/N=C(\C)NCC(=O)O	96 ± 3
BNC(=C)NCC(=O)O	144 ± 3
BN/C(C)=N\CC(=O)O	145 ± 3
BNC(=C)OC(=O)CN	321 ± 3

CNC(C)(COC)OC
C/N=C(/C)COC.CO	220 ± 3
C[NH2+]C(C)([CH-]OC)OC	300 ± 3
CNC.COCC(C)=O	303 ± 3

CC=C=CC(Cl)CO
C/C=C/C=C/Cl.C=O	195 ± 2
C/C=C\C=C\Cl.C=O	195 ± 2
CC=C=C/C=C/O.Cl	240 ± 2
CCC1=CC(Cl)CO1	252 ± 2
C/C=C1/CC(Cl)CO1	267 ± 2
C=C(Cl)C=C=CC.O	313 ± 2

C/C=C1/ON1C
CC1C(=O)N1C	55 ± 9

C=C=C(C)N(C)C
C=C[C-](C)[N+](=C)C	150 ± 2
C=[C-]C(=C)[NH+](C)C	289 ± 2
C#CC(=C)N(C)C.[H][H]	307 ± 2

B[C@H]1C[C@H](N)CC1(C)C
BC1CC=CC1(C)C.N	308 ± 3
BC(C)C(C)(C)CC=N	382 ± 3
CC1(C)CCC2([BH2-][NH2+]2)C1	392 ± 3
BC(CC=N)C(C)(C)C	407 ± 3

CC(=O)C(N)C(=O)NCC(F)F
C/C(O)=C\N.O=C=NCC(F)F	190 ± 4
C/C(O)=C(\N)C(=O)NCC(F)F	266 ± 4
CC(=O)C(N)C(=O)N/C=C\F.F	292 ± 4